Addition, calculated (electronic energies, gas phase; relative to separate molecules; closed-shell steps only; machine-learned potential)

(barrier, reaction energy; kcal/mol)
CC(C)(C)C#N.O=[O+][O-] → CC(C)(C#N)COOO: 29.8 ± 2.1, -42.5 ± 0.6
CNC.N#CC(F)F → CN(C)C(=N)C(F)F: 36.0 ± 0.6, -22.6 ± 0.6
BO.N#CS → N=C(S)BO: 36.7 ± 0.3, -25.1 ± 0.3
B.N#Cc1ccc(Cl)cc1 → BC1C=C(C#N)CC=C1Cl: 38.1 ± 0.7, -1.2 ± 0.7
O=C1C/C1=C\Cl.O=C1NN=C1Cl → O=C1C[C@@H]1[C@@H](Cl)OC1=NN=C1Cl: 40.2 ± 1.1, +3.3 ± 0.9
Cl.N#Cc1cccs1 → N#CC1=CC(Cl)CS1: 43.5 ± 0.6, +4.0 ± 0.6
N#CC=O.c1c[nH]cn1 → N#CC(O)n1ccnc1: 44.8 ± 0.6, -14.2 ± 0.6
N#CCO.c1cc[nH]c1 → N=C(CO)C1C=CN=C1: 46.4 ± 0.6, +5.5 ± 0.6
BO.N#Cc1ccccc1 → N#CC1(BO)C=CCC=C1: 47.4 ± 0.7, +2.6 ± 0.7
CC#N.[N-]=[N+]=N → C/C=N/N=[N+]=[N-]: 48.0 ± 0.5, +18.6 ± 0.5
CCO.N#CC=O → CCOC(=N)C=O: 50.2 ± 0.5, -20.4 ± 0.5
C=C/C=C/OC.N#CCl → C=C=CC(/N=C/Cl)OC: 50.3 ± 0.6, +2.4 ± 0.6
C#N.C=[N+]=[N-] → C#[N+][N-]N=C: 53.1 ± 0.3, +39.0 ± 0.3
CC(C)(C)C#N.O → CC(C)(C)C(=N)O: 55.1 ± 0.5, -8.1 ± 0.5
C#N.Nc1ccccc1 → N#CC1C=CCC=C1N: 55.2 ± 0.7, +6.0 ± 0.6
C=CC=C.N#CC1CCC1 → C=C=CC/N=C/C1CCC1: 57.5 ± 0.7, +15.4 ± 0.7
N=C1C=C1Cl.S=CC1NS1 → NC1=C(Cl)[C@@H]1[C@]1(C=S)NS1: 59.9 ± 0.7, -28.0 ± 0.7
C=CCC#N.Oc1ccccc1 → C=CC(C#N)C1(O)C=CCC=C1: 61.3 ± 0.9, +11.6 ± 0.8
F.N#Cc1ccccc1 → N#CC1=CC(F)CC=C1: 65.6 ± 0.6, +22.2 ± 0.6
N#CCN.c1cc[nH]c1 → N#CCNC1CC=CN1: 65.6 ± 0.6, +5.2 ± 0.6
C=C(C)C#N.CBC → CBCCC(C)=C=N: 73.9 ± 2.1, +6.2 ± 0.6
CN(C)C#N.CNC → CNCC(=N)N(C)C: 90.8 ± 0.6, -18.3 ± 0.6
C#N.CP(C)C → CP(C)CC=N: 92.0 ± 0.5, -8.5 ± 0.4
CCO.N#CCC(=O)O → CC(O)C(=N)CC(=O)O: 92.6 ± 0.7, -13.5 ± 0.6
C#N.COC#N → N#COCC=N: 97.5 ± 0.4, -7.2 ± 0.4